Loss of water, calculated barrier (gas phase, electronic energies; relative to separate molecules; closed-shell steps only)

barrier in kcal/mol
OC[C@@H]1O[C@H]1OC(F)(F)F>>C=C1OC1OC(F)(F)F.O  80.2 ± 0.7
CC1(O)C=C(NO)CCC1>>CC1=CC(NO)=CCC1.O  61.4 ± 0.7
C/C=C1/NNNC1O>>C/C=C1\C=NNN1.O  59.4 ± 0.6
N[C@]1(O)[C@@H]2CO[C@@H]21>>N=C1[C@H]2OC[C@@H]12.O  69.1 ± 0.5
O[C@@]12CCC[C@H]1SNC=C2F>>FC1=C2CCCC2SN=C1.O  54.5 ± 0.8
COC1CO1.O=CO>>COC1CO1.O.[C-]#[O+]  59.0 ± 0.3
C[C@@H](C(=O)O)[C@@H](S)CCF>>C[C@H]1C(=O)S[C@H]1CCF.O  54.6 ± 0.7
C[C@@]1(CO)CC[C@H]1O>>CC1(CO)C=CC1.O  77.0 ± 0.3
N[C@@]1(O)NNC[C@H]1Cl>>N=C1NNCC1Cl.O  43.9 ± 0.6
C/C=C(\O)NC#CO>>CC=C=NC#CO.O  59.5 ± 0.6